Easiest reactions found, calculated (gas phase, electronic energies; reactants and products apart; machine-learned potential)

# C=CO.CC(=O)F

| product | reaction energy (kcal/mol) | barrier (kcal/mol) |
|---|---|---|
| CC(O)(F)CC=O | -15.6 ± 0.5 | 20.5 ± 0.5 |
| C=COC(C)=O.F | -4.7 ± 0.5 | 31.4 ± 0.5 |
| C=COC(C)(O)F | -3.6 ± 0.5 | 40.6 ± 0.5 |
| C[C@@]1(F)C[C@@H](O)O1 | -3.3 ± 0.5 | 47.0 ± 0.5 |
| C=C(F)OCCO | 14.3 ± 0.5 | 55.7 ± 0.5 |
| CC(=O)C(O)CF | -7.8 ± 0.5 | 58.3 ± 0.5 |

# O=C(F)Cc1cccs1.c1ccncc1

| product | reaction energy (kcal/mol) | barrier (kcal/mol) |
|---|---|---|
| O=C(F)CC1=C[C@@H]2[C@@H]3C=C[C@@H](N=C3)[C@@H]2S1 | 12.1 ± 1.1 | 39.1 ± 1.1 |
| F[C@@]1(Cc2cccs2)O[C@@H]2C=C[C@H]1N=C2 | 25.2 ± 1.1 | 48.2 ± 1.1 |
| F/C(=C\c1cccs1)OC1CC=CC=N1 | 33.5 ± 1.1 | 57.1 ± 1.1 |